Calculated reaction energies (gas phase, electronic energies; reactants and products apart)

From C=NO/C(CC)=C(\C)Cl
  C#N.CCC(=O)C(C)Cl   energy change -161 ± 3 kJ/mol
  C=C(Cl)C1(CC)ON1C   energy change 53 ± 3 kJ/mol


From CC1(O)NSC(F)=C1F
  Cc1nsc(F)c1F.O   energy change -57 ± 3 kJ/mol
  CC(=O)/C(F)=C(/F)SN   energy change -18 ± 3 kJ/mol
  CC1=C(F)C(O)(F)SN1   energy change -41 ± 3 kJ/mol
  C[C@]1(O)N=[S+][C-](F)[C@@H]1F   energy change 69 ± 3 kJ/mol
  CC(=O)NS/C(F)=C/F   energy change -50 ± 3 kJ/mol
  C/C(O)=N/S/C(F)=C/F   energy change -5 ± 3 kJ/mol


From NC1(Cl)C=CC1
  Cl.N=C1C=CC1   energy change 58 ± 2 kJ/mol
  N[C@]12C[C@H]1[C@H]2Cl   energy change 80 ± 2 kJ/mol
  C=C/C=C(\N)Cl   energy change -43 ± 2 kJ/mol
  NC1C=C(Cl)C1   energy change 10 ± 2 kJ/mol


From SC1=C(Cl)CCN1
  [S-]C1=C(Cl)CC[NH2+]1   energy change 60 ± 2 kJ/mol
  S=C1NCCC1Cl   energy change -79 ± 2 kJ/mol
  C=C(Cl)/C(S)=[NH+]/[CH2-]   energy change 145 ± 2 kJ/mol
  S=C1NCC=C1Cl.[H][H]   energy change 60 ± 2 kJ/mol
  S[C@H]1N2CC[C@@]12Cl   energy change 141 ± 2 kJ/mol


From C=C(C)C(=C)C(C)[SiH3]
  CC1=C(C(C)[SiH3])CC1   energy change 24 ± 2 kJ/mol
  C=C=C(C)C.C=C[SiH3]   energy change 157 ± 2 kJ/mol
  C=C=C(C)C.CC=[SiH2]   energy change 231 ± 2 kJ/mol


From N[Si]1(N)C=C=NCC1S
  C=CS.N#CC=[Si](N)N   energy change 78 ± 3 kJ/mol
  C=C=NCC(S)[Si](=N)N   energy change 124 ± 3 kJ/mol
  N[Si]1(N)C=C=NC=C1.S   energy change 74 ± 3 kJ/mol
  N=[Si](N)C=C=NCCS   energy change 94 ± 3 kJ/mol


From C=C=C=C1SS1.CN/C=C(/N)F
  C=CC(=C1SS1)C(NC)C(=N)F   energy change -229 ± 4 kJ/mol
  CN[C@H]1C2(C#CC[C@@]1(N)F)SS2   energy change -76 ± 4 kJ/mol


From CC1=CSC=C=C1S
  Cc1csccc1=S   energy change -213 ± 2 kJ/mol
  C#C/C(S)=C(/C)C=S   energy change -13 ± 2 kJ/mol
  CC1C=[S+]C=C=C1[S-]   energy change 128 ± 9 kJ/mol
  C#CC.S=CC#CS   energy change 173 ± 2 kJ/mol
  CC1=C(S)C#CSC1   energy change 99 ± 2 kJ/mol